Calculated reaction energies (gas phase, no zero-point energy; reactants and products apart; closed-shell steps only; machine-learned potential)

Start: C1=NCN2CC=12
1. C=[N+]1C[C-]1C#N; reaction energy -51 ± 2 kcal/mol

---

Start: CB1C[SiH](C)CC(C)=N1
1. C=C1C[SiH](C)CB(C)N1; reaction energy -9 ± 1 kcal/mol
2. CB1C[SiH](C)C=C(C)N1; reaction energy -12 ± 1 kcal/mol
3. C=B/N=C(/C)C[SiH](C)C; reaction energy +38 ± 1 kcal/mol
4. C=C=NB(C)C[SiH](C)C; reaction energy +18 ± 1 kcal/mol
5. C.CB1C[SiH](C)C=C=N1; reaction energy +38 ± 1 kcal/mol

---

Start: C=CO/N=C/O.CC(C)=NS
1. CC(O/N=C/O)C(C)(C)N=S; reaction energy -5 ± 2 kcal/mol
2. CC(C)=NSCCO/N=C/O; reaction energy -24 ± 1 kcal/mol

---

Start: B[C@@](C)(O)[C@H](CC)CNC#N
1. BC(C)(O)CCC.C=NC#N; reaction energy +24 ± 1 kcal/mol